Loss of propene: 6 computed examples (gas phase, no zero-point energy; products apart; closed-shell steps only; machine-learned potential, ±0.7 kcal/mol)

barrier, reaction energy in kcal/mol
CC1=CN(C(C)C)ON=C1 | C=CC.CC1C=NON=C1 | 51.7 | 14.2
CCCOC(C#N)C#CCBr | C=CC.N#CC(O)C#CCBr | 68.3 | 16.1
C=C=C(F)P(CC)CCC | C=C/C(F)=P/CC.C=CC | 46.5 | 10.5
C=CCNCS | C=CC.N=CS | 45.3 | 9.9
COC(O)(Cl)CSC(C)C | C=CC.COC(O)(Cl)CS | 72.3 | 25.4
CCCN1COCC=N1 | C1COCN=N1.C=CC | 64.5 | 28.1